Computed reactions and barriers (electronic energies, gas phase; reactants and products apart; ±3 kJ/mol)

CO[C:2](=O)[SH:3].[SiH3]C1C[NH:1]1 → CO[C:2](=O)[N:1]1CC1[SiH3].[SH2:3] (exchange): broken N1–H4, C2–S3; formed N1–C2, H4–S3; Ea = 108 kJ/mol, reaction energy -22 kJ/mol

C1NC1[SiH3:1].CO[C:2](S)=[O:3] → CO[C@@H:2](S)[O:3][SiH2:1][C@@H]1CN1 (addition): broken Si1–H4; formed Si1–O3, H4–C2; Ea = 159 kJ/mol, reaction energy -94 kJ/mol

C1NC1[SiH3:1].C[O:2][C:3](=O)S → C[O:2][SiH2:1]C1CN1.O=[CH:3]S (exchange): broken Si1–H4, O2–C3; formed Si1–O2, H4–C3; Ea = 187 kJ/mol, reaction energy -74 kJ/mol

C1NC1[SiH3:1].CO[C:2](=O)[SH:3] → C1NC1[SiH2:1][SH:3].CO[CH:2]=O (exchange): broken Si1–H4, C2–S3; formed Si1–S3, H4–C2; Ea = 218 kJ/mol, reaction energy -88 kJ/mol

C1NC1[SiH3:1].CO[C:2](=O)[SH:3] → CO[C:2](=O)[SiH2:1]C1CN1.[SH2:3] (exchange): broken Si1–H4, C2–S3; formed Si1–C2, H4–S3; Ea = 268 kJ/mol, reaction energy -19 kJ/mol

C1NC1[SiH3:1].O=C(S)[O:3][CH3:2] → O=C(S)[O:3][SiH2:1]C1CN1.[CH4:2] (exchange): broken Si1–H4, C2–O3; formed Si1–O3, H4–C2; Ea = 301 kJ/mol, reaction energy -186 kJ/mol